Lowest calculated barriers found (gas phase, no zero-point energy; products apart)

Start: C=C/C=C(/COC)C(=O)C=O
→ COCC1(C(=O)C=O)C=CC1: activation energy 39.4 ± 0.4 kcal/mol   ΔE +11.8 ± 0.5 kcal/mol
→ COCC(=C=O)/C=C\CC=O: activation energy 41.0 ± 0.5 kcal/mol   ΔE +1.5 ± 0.5 kcal/mol
→ COC[C@@]12C=CC[C@]1(C=O)O2: activation energy 43.3 ± 0.4 kcal/mol   ΔE +2.7 ± 0.5 kcal/mol
→ COC[C@@]12C=CC[C@@H](O1)C2=O: activation energy 45.8 ± 2.0 kcal/mol   ΔE +2.8 ± 0.5 kcal/mol

Start: C=C/C=C(\O)C(=O)CC(C)=O
→ C/C=C\C(=O)C(=O)CC(C)=O: activation energy 30.0 ± 0.5 kcal/mol   ΔE -0.3 ± 0.4 kcal/mol
→ C=C[C@@H]1O[C@@]2(C)C[C@@]2(O)C1=O: activation energy 62.2 ± 0.4 kcal/mol   ΔE +25.5 ± 0.5 kcal/mol

Start: C#C/C(=C\C=C)C(=O)CC#N
→ N#CCC(=O)C1=C=CCC=C1: activation energy 39.0 ± 0.8 kcal/mol   ΔE +10.2 ± 0.8 kcal/mol
→ C=CC1C2=C=CN=C1CC2=O: activation energy 85.9 ± 0.8 kcal/mol   ΔE +78.9 ± 0.8 kcal/mol

Start: C=C/C=C(\C(=O)F)P(C)C
→ CP(C)C1=C(F)OCC=C1: activation energy 33.0 ± 0.7 kcal/mol   ΔE +12.6 ± 0.7 kcal/mol
→ CP(C)C1(C(=O)F)C=CC1: activation energy 43.2 ± 0.7 kcal/mol   ΔE +9.7 ± 0.7 kcal/mol
→ CP(C)C(=C=O)/C=C\CF: activation energy 45.3 ± 0.7 kcal/mol   ΔE +16.6 ± 0.7 kcal/mol
→ CP(C)[C@@]12C=CC[C@]1(F)O2: activation energy 46.7 ± 0.7 kcal/mol   ΔE +20.4 ± 0.7 kcal/mol
→ C=C=C/C(=C(\O)F)P(C)C: activation energy 51.8 ± 0.8 kcal/mol   ΔE +34.4 ± 0.7 kcal/mol
→ C=C=CC(=C=O)P(C)C.F: activation energy 63.0 ± 0.7 kcal/mol   ΔE +39.6 ± 0.7 kcal/mol
→ CP(C)C1=C(F)O[C@@H]2C[C@H]12: activation energy 69.6 ± 0.7 kcal/mol   ΔE +24.6 ± 0.7 kcal/mol

Start: C=C/C=C(/B(O)O)C(=O)OC
→ COC1=C(B(O)O)C=CCO1: activation energy 31.7 ± 0.8 kcal/mol   ΔE +13.3 ± 0.8 kcal/mol
→ C=C/C=C1/B(O)OC1(O)OC: activation energy 60.1 ± 0.8 kcal/mol   ΔE +37.9 ± 0.8 kcal/mol
→ C=C/C=C1/B(O)OC1=O.CO: activation energy 61.9 ± 0.8 kcal/mol   ΔE +43.3 ± 0.8 kcal/mol
→ COC1=C(B(O)O)[C@@H]2C[C@@H]2O1: activation energy 73.4 ± 0.8 kcal/mol   ΔE +26.4 ± 0.8 kcal/mol

Start: C=C/C=C(\CC(C)=O)C(=O)F
→ C/C=C\C(=C/C(C)=O)C(=O)F: activation energy 38.1 ± 0.8 kcal/mol   ΔE +5.8 ± 0.8 kcal/mol
→ C=C1CC(C(=O)F)=CCCO1: activation energy 57.0 ± 0.8 kcal/mol   ΔE +8.4 ± 0.8 kcal/mol
→ C=C/C=C1\CC(=C)OC1(O)F: activation energy 60.5 ± 0.8 kcal/mol   ΔE +15.8 ± 0.8 kcal/mol

Start: C=C/C=C(/N)C(=O)Cl
→ NC1(Cl)C=CCC1=O: activation energy 31.4 ± 0.6 kcal/mol   ΔE -9.6 ± 0.6 kcal/mol
→ NC1=C(Cl)OCC=C1: activation energy 33.3 ± 0.6 kcal/mol   ΔE +9.5 ± 0.6 kcal/mol
→ NC(=C=O)/C=C\CCl: activation energy 42.7 ± 0.6 kcal/mol   ΔE +19.9 ± 0.6 kcal/mol
→ C=C=C/C(N)=C(\O)Cl: activation energy 51.1 ± 0.6 kcal/mol   ΔE +29.6 ± 0.6 kcal/mol
→ NC1=CC(CCl)C1=O: activation energy 58.4 ± 0.6 kcal/mol   ΔE +7.9 ± 0.6 kcal/mol
→ C=CCC(=N)C(=O)Cl: activation energy 67.7 ± 0.6 kcal/mol   ΔE +2.8 ± 0.6 kcal/mol
→ C/C=C/C(=N)C(=O)Cl: activation energy 77.1 ± 0.6 kcal/mol   ΔE -1.0 ± 0.6 kcal/mol

Start: C=C/C=C(/N)C(=O)C1CC1
→ NC1=C(C2CC2)OCC=C1: activation energy 29.3 ± 0.7 kcal/mol   ΔE +6.9 ± 0.7 kcal/mol
→ C=CC1N/C1=C(\O)C1CC1: activation energy 61.4 ± 0.7 kcal/mol   ΔE +41.2 ± 0.7 kcal/mol
→ C=CCC(=N)C(=O)C1CC1: activation energy 68.9 ± 0.7 kcal/mol   ΔE +1.4 ± 0.7 kcal/mol
→ NC1=CCCOC1=C1CC1: activation energy 83.6 ± 0.7 kcal/mol   ΔE +14.6 ± 0.7 kcal/mol

Start: C=C/C=C(\C(=O)OC)C(C)C
→ COC1=C(C(C)C)C=CCO1: activation energy 33.6 ± 0.5 kcal/mol   ΔE +15.9 ± 0.5 kcal/mol
→ COC1=C(C(C)C)[C@@H]2C[C@@H]2O1: activation energy 68.2 ± 0.5 kcal/mol   ΔE +29.1 ± 0.5 kcal/mol
→ CC(C)C1C=CCCOC1=O: activation energy 69.1 ± 2.1 kcal/mol   ΔE -10.0 ± 0.4 kcal/mol
→ C=CCC(=C=O)C(C)C.C=O: activation energy 70.5 ± 0.4 kcal/mol   ΔE +39.4 ± 0.4 kcal/mol
→ CO/C(O)=C(\C(C)C)C1C=C1: activation energy 86.4 ± 0.5 kcal/mol   ΔE +64.0 ± 0.5 kcal/mol

Start: C=C/C=C(/C)C(=O)C(C)C
→ CC1=C(C(C)C)OCC=C1: activation energy 25.0 ± 0.4 kcal/mol   ΔE +0.1 ± 0.4 kcal/mol
→ C=C=C/C(C)=C(\O)C(C)C: activation energy 41.9 ± 0.4 kcal/mol   ΔE +22.0 ± 0.4 kcal/mol
→ CC(=C=O)/C=C\CC(C)C: activation energy 67.6 ± 0.5 kcal/mol   ΔE +7.3 ± 0.4 kcal/mol
→ CC1=CC(C)C(C)(C)C1=O: activation energy 84.8 ± 0.6 kcal/mol   ΔE -23.4 ± 0.4 kcal/mol

Start: C#C/C(=C\C=C)C(=O)NC(C)=O
→ CC(=O)NC(=O)C1=C=CCC=C1: activation energy 36.6 ± 0.9 kcal/mol   ΔE +11.3 ± 0.8 kcal/mol
→ C=C1C=CC=C1C(=O)NC(C)=O: activation energy 79.6 ± 2.2 kcal/mol   ΔE -31.6 ± 0.8 kcal/mol

Start: C=C/C=C\C(=O)[SiH3]
→ [SiH3]C1=CC=CCO1: activation energy 17.8 ± 0.5 kcal/mol   ΔE -7.2 ± 0.5 kcal/mol
→ O=C1C=CCC[SiH2]1: activation energy 46.7 ± 0.5 kcal/mol   ΔE -25.9 ± 0.5 kcal/mol
→ C/C=C\C1[SiH2]C1=O: activation energy 48.9 ± 0.5 kcal/mol   ΔE +20.3 ± 0.5 kcal/mol
→ C=CCC1[SiH2]C1=O: activation energy 55.6 ± 0.5 kcal/mol   ΔE +22.1 ± 0.5 kcal/mol
→ C=CC=C=C(O)[SiH3]: activation energy 67.9 ± 0.5 kcal/mol   ΔE +16.6 ± 0.5 kcal/mol